Calculated reactions, lowest barriers found (gas phase, electronic energies; reactants and products apart; closed-shell steps only; from a machine-learned potential)

reaction, barrier, reaction energy (kcal/mol)
CC(C)(S)NCN>>CC(C)([S-])[NH2+]CN  29.3 ± 0.5  17.7 ± 0.5
CC(C)(S)NCN>>C=NC(C)(C)S.N  53.3 ± 0.5  13.7 ± 0.5
CC(C)(S)NCN>>C=N.CC(C)(N)S  57.8 ± 0.5  17.0 ± 0.5
CC(=N)SC(ON)OC=O>>CC(=S)NC=O.NOC=O  22.7 ± 0.7  -8.8 ± 0.7
CC(=N)SC(ON)OC=O>>CC(=N)NOC(S)OC=O  43.9 ± 0.7  -1.5 ± 0.7
CCP1CCOC1(C)C>>C=C(C)P(CC)CCO  63.7 ± 0.6  13.7 ± 0.6
CCP1CCOC1(C)C>>C=CP(CC)C(C)(C)O  77.1 ± 0.6  11.4 ± 0.6
CC12ON1CS2>>CC(=O)N1CS1  28.2 ± 2.0  -41.6 ± 0.4
CC12ON1CS2>>C=NOC(C)=S  30.3 ± 0.4  -16.7 ± 0.4
C=C1[C@H](Cl)[C@H]1Cl.CCC1=CCC1>>CCC1=CC[C@@H]1C1(C)[C@H](Cl)[C@H]1Cl  25.5 ± 0.8  -41.6 ± 0.8
CCCC(C)(P)Cl>>CCCC(C)=P.Cl  47.2 ± 0.5  15.7 ± 0.5
CCCC(C)(P)Cl>>C=C(P)CCC.Cl  51.0 ± 0.5  19.1 ± 0.5
CCCC(C)(P)Cl>>CC/C=C(/C)P.Cl  51.4 ± 0.5  17.3 ± 0.5
CCCC(C)(P)Cl>>CCC(C)(P)CCl  68.3 ± 0.5  0.9 ± 0.5
CCCC(C)(P)Cl>>CC(=P)Cl.CCC  87.4 ± 2.1  21.8 ± 0.5